Calculated reaction path (gas phase, no zero-point energy; from a machine-learned potential, ±0.6 kcal/mol)

CO[C@H]1CC[C@@H]1C(C)=O → COCC/C=C/C(C)=O

Reactant (Å):
C 1.00 0.43 1.67
C 0.49 1.81 1.21
C 0.10 1.16 -0.11
C 0.11 -0.23 0.59
O -1.10 1.61 -0.67
C -1.39 0.97 -1.89
C 0.71 -1.38 -0.19
C -0.07 -2.67 -0.25
O 1.78 -1.25 -0.74
H 0.82 0.14 2.70
H 2.05 0.28 1.42
H -0.41 2.10 1.75
H 1.18 2.64 1.18
H 0.92 1.19 -0.84
H -0.88 -0.46 0.97
H -0.58 1.12 -2.61
H -1.54 -0.10 -1.75
H -2.30 1.41 -2.28
H 0.46 -3.40 -0.84
H -1.06 -2.48 -0.68
H -0.23 -3.04 0.77

Transition state (Å), 66.3 kcal/mol above it:
C 0.59 0.29 0.95
C -0.53 1.32 1.03
C -0.62 1.46 -0.45
C 0.21 -1.07 0.98
O -0.89 2.66 -0.98
C -0.89 2.67 -2.41
C 1.19 -2.12 0.77
C 0.68 -3.54 0.76
O 2.38 -1.87 0.59
H 1.54 0.57 1.40
H 0.84 0.61 -0.23
H -1.43 0.98 1.54
H -0.19 2.26 1.47
H -0.93 0.58 -1.01
H -0.84 -1.33 1.04
H 0.12 2.52 -2.78
H -1.55 1.88 -2.79
H -1.27 3.64 -2.71
H 1.52 -4.23 0.78
H 0.10 -3.72 -0.14
H 0.03 -3.73 1.61

Product (Å), at -1.7 kcal/mol:
C 0.60 -0.08 0.69
C -0.31 1.07 0.42
C -0.26 1.48 -1.04
C 0.20 -1.28 1.12
O -1.05 2.63 -1.20
C -1.06 3.07 -2.54
C 1.18 -2.38 1.35
C 0.60 -3.70 1.80
O 2.37 -2.22 1.19
H 1.66 0.06 0.52
H 0.78 1.69 -1.34
H -1.33 0.83 0.70
H 0.00 1.93 1.02
H -0.63 0.67 -1.67
H -0.85 -1.49 1.30
H -0.05 3.34 -2.86
H -1.45 2.30 -3.20
H -1.70 3.95 -2.59
H 1.40 -4.42 1.96
H -0.09 -4.07 1.05
H 0.03 -3.56 2.72

Changing bonds at start, saddle and product (Å; atoms numbered as listed): C1-H11 1.09, 1.24, 2.70; C3-C4 1.56, 3.02, 3.53; C3-H11 2.63, 1.71, 1.10


C[C@H]1NS[C@](C=N)(CF)O1 → C[C@H]1NSC[C@@](F)(C=N)O1

Reactant (Å):
C -1.32 -1.77 0.99
C -0.84 -0.40 1.40
N 0.50 -0.42 1.93
S 1.54 -0.46 0.58
C 0.35 0.56 -0.43
C 0.22 -0.10 -1.78
N 1.07 0.13 -2.69
C 0.86 1.98 -0.51
F -0.06 2.77 -1.17
O -0.86 0.52 0.28
H -0.61 -2.24 0.30
H -2.29 -1.69 0.50
H -1.42 -2.40 1.87
H -1.51 0.04 2.14
H 0.67 0.44 2.45
H -0.63 -0.77 -1.87
H 0.86 -0.41 -3.52
H 1.00 2.38 0.50
H 1.80 2.00 -1.06

Transition state (Å), 59.9 kcal/mol above it:
C -1.20 -1.82 1.25
C -0.78 -0.38 1.39
N 0.58 -0.24 1.83
S 1.70 -0.39 0.56
C 0.05 0.60 -0.65
C 0.02 0.16 -2.07
N 1.10 0.07 -2.73
C 1.04 1.52 -0.25
F -0.32 2.63 -1.11
O -0.99 0.21 0.05
H -0.50 -2.34 0.59
H -2.20 -1.88 0.84
H -1.18 -2.30 2.23
H -1.42 0.18 2.07
H 0.72 0.63 2.33
H -0.98 -0.06 -2.45
H 0.92 -0.23 -3.68
H 0.96 2.07 0.68
H 1.79 1.76 -0.97

Product (Å), at -7.5 kcal/mol:
C -0.82 -2.13 1.30
C -0.72 -0.63 1.21
N 0.43 -0.11 1.93
S 1.88 -0.24 1.08
C -0.03 0.83 -0.58
C -0.44 1.10 -2.01
N 0.41 1.11 -2.95
C 1.48 0.77 -0.37
F -0.53 1.92 0.16
O -0.71 -0.31 -0.20
H 0.11 -2.58 0.96
H -1.63 -2.48 0.67
H -1.00 -2.42 2.33
H -1.60 -0.14 1.64
H 0.27 0.84 2.23
H -1.51 1.27 -2.12
H -0.04 1.31 -3.84
H 1.86 1.78 -0.28
H 1.93 0.31 -1.25

Bond lengths, start to saddle to product (Å; atoms in order): S4-C5 1.86, 2.28, 2.74; C8-F9 1.38, 1.95, 2.37; S4-C8 2.76, 2.17, 1.81; C5-F9 2.37, 2.11, 1.41